Computed reactant, transition state and product (gas phase, electronic energies; ±0.8 kcal/mol)

C/C=C(\OC(C)=O)C(C)C=N → C=CC(=O)C(C)C=N.CC=O (loss of acetaldehyde)

24
reactant, positions in Å
C 1.47 -2.47 0.67
C 1.39 -1.03 1.07
C 0.65 -0.11 0.46
O -0.07 -0.44 -0.70
C -1.29 -1.02 -0.53
C -1.98 -1.16 -1.86
O -1.73 -1.35 0.53
C 0.53 1.34 0.83
C 1.14 2.24 -0.25
C -0.92 1.66 1.13
N -1.68 2.47 0.52
H 0.49 -2.86 0.40
H 2.14 -2.60 -0.18
H 1.86 -3.07 1.49
H 1.96 -0.69 1.92
H -2.29 -0.17 -2.19
H -1.30 -1.57 -2.60
H -2.86 -1.79 -1.74
H 1.09 1.47 1.76
H 2.20 2.02 -0.37
H 1.03 3.29 0.02
H 0.65 2.07 -1.21
H -1.34 1.10 1.96
H -1.17 2.93 -0.24

24
transition state, 60.5 kcal/mol above the reactant
C 1.13 -2.19 0.49
C 1.27 -0.91 1.06
C 0.73 0.13 0.29
O 0.12 -0.17 -0.79
C -1.26 -1.60 -0.33
C -1.61 -2.04 -1.70
O -1.93 -1.18 0.55
C 0.68 1.56 0.78
C 1.15 2.52 -0.30
C -0.73 1.84 1.26
N -1.55 2.71 0.82
H -0.13 -2.19 0.12
H 1.46 -2.30 -0.54
H 1.30 -3.06 1.11
H 1.52 -0.76 2.10
H -2.10 -1.21 -2.20
H -0.72 -2.32 -2.25
H -2.30 -2.88 -1.64
H 1.33 1.63 1.65
H 2.18 2.30 -0.57
H 1.09 3.55 0.04
H 0.54 2.40 -1.20
H -1.07 1.20 2.08
H -1.13 3.23 0.05

24
product, 22.5 kcal/mol relative to the reactant
C 1.85 -2.23 1.22
C 1.41 -0.98 1.35
C 1.11 -0.14 0.16
O 1.03 -0.62 -0.96
C -1.73 -1.80 -0.13
C -2.33 -0.97 -1.21
O -1.78 -1.53 1.05
C 0.87 1.34 0.40
C 1.24 2.17 -0.82
C -0.57 1.51 0.83
N -1.46 2.21 0.26
H -1.19 -2.71 -0.46
H 1.99 -2.65 0.24
H 2.09 -2.84 2.08
H 1.27 -0.52 2.33
H -2.83 -0.10 -0.80
H -1.54 -0.68 -1.90
H -3.04 -1.58 -1.78
H 1.49 1.63 1.26
H 2.30 2.02 -1.07
H 1.08 3.23 -0.64
H 0.66 1.85 -1.69
H -0.87 0.95 1.71
H -1.08 2.68 -0.56

Bond lengths, start to saddle to product (Å; atoms in order): C1–H12 1.09, 1.31, 3.51; O4–C5 1.36, 2.04, 3.12; C5–H12 2.73, 1.35, 1.10